Calculated reaction energies (electronic energies, gas phase; products apart)

reactant: Cc1coc(C)c1S
product: CC1=CO[C@@]2(C)S[C@@H]12
reaction energy: 55 ± 2 kJ/mol

reactant: Cc1coc(C)c1S
product: C=C=C(S)/C(C)=C\O
reaction energy: 169 ± 2 kJ/mol

reactant: Cc1coc(C)c1S
product: C=C1OCC(C)=C1S
reaction energy: 56 ± 2 kJ/mol

reactant: Cc1coc(C)c1S
product: C=C=C(S)C(C)C=O
reaction energy: 156 ± 2 kJ/mol

reactant: BC#COC(C)CC=C
product: BC=C=O.C=C/C=C/C
reaction energy: -91 ± 3 kJ/mol

reactant: BC#COC(C)CC=C
product: BC=C=O.C=CCC=C
reaction energy: -63 ± 3 kJ/mol

reactant: BC#COC(C)CC=C
product: BC#CO.C=C/C=C/C
reaction energy: 64 ± 3 kJ/mol

reactant: C[C@@H]1CC[C@@H](S)N1C=C=S
product: C[C@@H]1CC[C@H]2S[C@@H]3S[C@@H]3N12
reaction energy: -102 ± 3 kJ/mol

reactant: C[C@@H]1CC[C@@H](S)N1C=C=S
product: CC1CCC([S-])[NH+]1C=C=S
reaction energy: 92 ± 3 kJ/mol

reactant: C[C@@H]1CC[C@@H](S)N1C=C=S
product: C[C@@H]1CC[C@@H]([S-])/[N+]1=C\C=S
reaction energy: 37 ± 9 kJ/mol

reactant: C[C@@H]1CC[C@@H](S)N1C=C=S
product: C[C@@H]1CC[C@@H]([S-])/[N+]1=C/C=S
reaction energy: 40 ± 9 kJ/mol

reactant: C[C@@H]1CC[C@@H](S)N1C=C=S
product: C[C@@H]1CC[C@H]2SS[C]CN12
reaction energy: 40 ± 3 kJ/mol

reactant: C[C@@H]1CC[C@@H](S)N1C=C=S
product: C=CCCC(S)/N=C\C=S
reaction energy: 47 ± 3 kJ/mol

reactant: C=C[C@@]1(C)SCC[C@H]1N
product: C/C=C(\C)SCCC=N
reaction energy: 53 ± 3 kJ/mol

reactant: C=C[C@@]1(C)SCC[C@H]1N
product: C=CC(=C)C(N)CCS
reaction energy: 73 ± 3 kJ/mol

reactant: C=C[C@@]1(C)SCC[C@H]1N
product: C=C/C(C)=C(/N)CCS
reaction energy: 40 ± 3 kJ/mol

reactant: OC1=C(O)CC1
product: C=C(O)C(=C)O
reaction energy: -45 ± 1 kJ/mol

reactant: OC1=C(O)CC1
product: O=C1CCC1O
reaction energy: -49 ± 1 kJ/mol

reactant: OC1=C(O)CC1
product: O=C1CCC1=O.[H][H]
reaction energy: 60 ± 1 kJ/mol

reactant: OC1=C(O)CC1
product: CCC(O)=C=O
reaction energy: -8 ± 1 kJ/mol

reactant: OC1=C(O)CC1
product: O=C1CC=C1O.[H][H]
reaction energy: 82 ± 1 kJ/mol

reactant: OC1=C(O)CC1
product: OC1=C(O)C=C1.[H][H]
reaction energy: 319 ± 1 kJ/mol

reactant: C=C=C(C)C(C)(O)C(N)=O
product: C=C=C(C)C(C)(O)C(=N)O
reaction energy: 62 ± 3 kJ/mol

reactant: C=C=C(C)C(C)(O)C(N)=O
product: C=C(O)C(N)=O.CC#CC
reaction energy: 83 ± 3 kJ/mol

reactant: C=C=C(C)C(C)(O)C(N)=O
product: CC#CCO/C(N)=C(\C)O
reaction energy: 162 ± 3 kJ/mol

reactant: C=C=C(C)C(C)(O)C(N)=O
product: C=C1C(=C)[C@@](N)(O)[C@]1(C)O
reaction energy: 74 ± 3 kJ/mol

reactant: C=C=C(C)C(C)(O)C(N)=O
product: C=C=CC.CC(=O)C(N)=O
reaction energy: 65 ± 3 kJ/mol

reactant: C=C=C(C)C(C)(O)C(N)=O
product: C.C=C=C(C)C(=O)C(N)=O
reaction energy: 48 ± 3 kJ/mol